Computed activation energies (gas phase, electronic energies; relative to separate molecules; from a machine-learned potential)

# C#N.C=CC(=O)CC(=O)OC

| product | barrier (kcal/mol) | kind |
|---|---|---|
| COC(=O)CC1=CCN=CO1 | 26 ± 1 | [4+2] cycloaddition |
| COC(=O)C/C(O)=C/CC#N | 33 ± 1 | addition |

# CC(=O)/C=C/CC(=O)O.P

| product | barrier (kcal/mol) | kind |
|---|---|---|
| C/C(=C/CCC(=O)O)OP | 42 ± 1 | addition |
| CC(O)(P)/C=C/CC(=O)O | 44 ± 2 | addition |
| CC(=O)CC(P)CC(=O)O | 49 ± 1 | addition |
| CC(/C=C/CC(=O)O)OP | 65 ± 1 | addition |
| CC(=O)/C=C/CC(O)OP | 71 ± 1 | addition |